[1,3] hydrogen shift, calculated barrier (electronic energies, gas phase; closed-shell steps only; from a machine-learned potential, ±2 kJ/mol)

barrier in kJ/mol
C=C[C@H](C)[C@](C)(N)S → C=C[C@H](C)[C@](C)([NH3+])[S-]: 124
C=C1COCNC(=C)C1 → C=C1COCN=C(C)C1: 266
CC(C)(N)C=C=O → CC(C)([NH3+])C#C[O-]: 223
CC(C)C(N)C(=O)CN → CC(C)/C(N)=C(\O)CN: 305
CN1[C@H](S)[C@]1(C)N → C[NH+]1C([S-])C1(C)N: 116
FC(=S)C(=S)NP → FC(=S)/C(S)=N\P: 173